Calculated reactions, lowest barriers found (gas phase, no zero-point energy; products apart; closed-shell steps only)

reaction, reaction energy, barrier (kJ/mol)
CC12[NH2+][BH-]1C(O)(O)S2>>CC1(S)[NH2+][BH-]1C(=O)O,-139 ± 2,40 ± 2
CC12[NH2+][BH-]1C(O)(O)S2>>CC12[NH2+][BH-]1C(=O)S2.O,-25 ± 2,166 ± 2
CC12[NH2+][BH-]1C(O)(O)S2>>CC1(SC(=O)O)[BH2-][NH2+]1,-102 ± 2,274 ± 2
FC[Si]1(F)C=C(Br)OCC1>>F[Si]1(F)CC=C(Br)OCC1,-216 ± 3,210 ± 3
FC[Si]1(F)C=C(Br)OCC1>>C=C[Si](F)(CF)CC(=O)Br,-22 ± 3,260 ± 3
FC[Si]1(F)C=C(Br)OCC1>>FC[Si@]1(F)C[C@@H]2O[C@H](Br)[C@@H]21,102 ± 3,358 ± 9
C[C@H](CC#CBr)[C@@H]1CN1N>>C/C(=C\CNN)CC#CBr,-27 ± 3,255 ± 3
C[C@H](CC#CBr)[C@@H]1CN1N>>CC(CC#CBr)[C-]1CN1[NH3+],277 ± 3,282 ± 3
C[C@H](CC#CBr)[C@@H]1CN1N>>C/C=C1\CN1N.C=C=CBr,131 ± 3,289 ± 3